Computed activation energies (gas phase, electronic energies; relative to separate molecules; machine-learned potential, ±0.7 kcal/mol)

ClC/C=C(\CCl)[C@@]12C[C@@H]1C2

| product | barrier (kcal/mol) | kind |
|---|---|---|
| C=C/C(=C\Cl)[C@@]12C[C@@H]1C2.Cl | 45 | loss of hydrogen chloride |
| C=CC(=C)/C(=C/CCl)CCl | 51 |  |
| C=C(/C=C\Cl)[C@@]12C[C@@H]1C2.Cl | 55 | loss of hydrogen chloride |
| ClCC/C(CCl)=C1\C=CC1 | 62 |  |


C=C(C)OC=N.OON1CC1

| product | barrier (kcal/mol) | kind |
|---|---|---|
| C=C(C)OC(N)OON1CC1 | 36 | addition |